Calculated relative energies of isomers, kcal/mol (electronic energies, gas phase; best shapes found; from a machine-learned potential)

NC(=O)C1(O)CN=C1CO < C=NC1=C(O)C(N)(O)OC1 < N=C(O)C1(O)CN=C1CO < N=C(O)OCC1=C(O)CN1 < N[C@]1(O)OCC2=NC[C@@]21O
0.0, 3.2 ± 0.7, 13.7 ± 0.8, 25.4 ± 0.7, 26.9 ± 0.7

---

NCCC1=CCCC1 < C1CCC2(C1)CCN2 < CCCCC1=NCC1
0.0, 10.3 ± 0.6, 17.6 ± 0.6

---

CO[Si]1(C)CCSC1 < COC[Si]1(C)CCS1 < COC[SiH](C)CC=S < CO/C=[Si](\C)CCS < C=[Si](CCS)COC
0.0, 32.6 ± 0.6, 58.5 ± 0.6, 83.8 ± 0.6, 85.8 ± 0.6

---

C=C=NC(=O)CN < C#C/N=C(\O)CN < C#CN/C(O)=C/N < C#CNC1(O)CN1
0.0, 12.0 ± 0.5, 27.2 ± 0.5, 40.3 ± 0.5

---

N=CC(=N)Cl < NC1=NC1Cl < NC1(Cl)C=N1 < [CH]/N=C(\N)Cl
0.0, 18.4 ± 0.4, 28.8 ± 0.3, 44.6 ± 0.4

---

CN(CCF)C(=O)CO < CN1CCOC(O)(F)C1 < CN1CCOC1(F)CO < C=CN(C)C(O)(F)CO < CN(CCO)/C(F)=C\O < CN(CCO)/C(F)=C/O
0.0, 0.6 ± 0.7, 6.9 ± 0.7, 15.1 ± 0.7, 28.8 ± 0.7, 31.8 ± 0.7

---

O=C1CC2(CC2)C1 < O=CC1CC12CC2 < OC1=CC2(CC2)C1 < C1C[C@@]23C[C@]2(C3)O1
0.0, 11.4 ± 0.3, 15.1 ± 0.3, 27.7 ± 0.3

---

C[SiH]1OCC(=O)S1 < C[SiH2]OC(=S)C=O < C[SiH2]SC(=O)C=O
0.0, 39.4 ± 0.5, 46.5 ± 0.5

---

C[C@H]1CCC[C@@H]1C=P < C[C@H]1CC[C@H](C=P)C1 < C[C@H]1CC[C@@H]2[C@@H](P)[C@@H]21
0.0, 1.1 ± 0.6, 8.9 ± 0.6

---

CC1=COC(C)(C)C1(C)S < C/C(C=O)=C(\S)C(C)(C)C < CC(=S)/C(C)=C\OC(C)C
0.0, 8.2 ± 0.7, 12.8 ± 0.7